[1,3] hydrogen shift, calculated barrier and reaction energy (gas phase, electronic energies; closed-shell steps only)

(barrier, reaction energy; kcal/mol)
OC=C=C(F)OCO | O=C/C=C(\F)OCO | 42.1 ± 0.6 | -24.1 ± 0.6
CON/C=N/CN | CO/N=C/NCN | 43.8 ± 0.5 | -8.7 ± 0.5
C[N+](C)=CC(C=O)CN | CN(C)CC(C=[NH2+])C=O | 45.1 ± 0.6 | 6.3 ± 0.7
CC(=O)NCOC[SiH3] | C/C(O)=N\COC[SiH3] | 48.2 ± 0.6 | 14.7 ± 0.6
COc1ccc(COCS(C)=O)cc1 | COc1ccc(CO[CH-][S+](C)O)cc1 | 54.4 ± 1.0 | 28.8 ± 1.0
CC1=CC(O)NCN1 | CC1=[NH+]CNC([O-])C1 | 56.0 ± 0.6 | 39.3 ± 0.6
CCC(=C=O)CN=O | CCC(=C=O)/C=N/O | 58.6 ± 0.6 | -19.8 ± 0.6
COCS(C)(=O)=O | COC=S(C)(=O)O | 63.9 ± 0.5 | 53.2 ± 0.5
C#CCCOCS(C)(=O)=O | C#CCCOCS(=C)(=O)O | 64.7 ± 0.7 | 46.3 ± 0.7
C/C(=N\S)N(C)C | C=C([N-]S)[NH+](C)C | 67.2 ± 0.5 | 41.5 ± 0.5
CC(=N)C(C)N=C1COC1 | C/C(N)=C(/C)N=C1COC1 | 67.4 ± 0.7 | 2.3 ± 0.7
CNC1=CCCCS1 | C[N-]C1=CCCC[SH+]1 | 67.6 ± 0.6 | 60.6 ± 0.6
C/C(=C/O)OC(O)/N=C(/C)N | C=C(N)NC(O)O/C(C)=C\O | 68.8 ± 0.8 | 15.6 ± 0.8
C#CCCOCC=O | C#CCCO/C=C/O | 69.9 ± 0.3 | 7.8 ± 0.3
C#CCCOCOC(C)=O | C#CCCOCOC(=C)O | 74.5 ± 0.4 | 26.9 ± 0.4